Calculated reaction energies (gas phase, no zero-point energy; reactants and products apart; closed-shell steps only; machine-learned potential, ±3 kJ/mol)

From C/N=C(\SC)C(=S)OC

| product | reaction energy (kJ/mol) |
|---|---|
| C/N=C1\SC1(OC)SC | 54 |
| C=S.CN=C=C(S)OC | 226 |
| C.C=NC(=S)C(=S)OC | 59 |
| C=N/C(SC)=C(/S)OC | 57 |

---

From CC1(C)C(C(Cl)Cl)=NCC1N

| product | reaction energy (kJ/mol) |
|---|---|
| CC1(C)C(=C(Cl)Cl)NCC1N | 12 |
| CC(C)=C(/N=C\CN)C(Cl)Cl | 91 |
| CC(C)/C(=N\CC=N)C(Cl)Cl | 80 |
| C/N=C(/C(Cl)Cl)C(C)(C)C=N | 100 |
| CC1(C)CC(N)N=C1C(Cl)Cl | -11 |

---

From COS(=O)(=O)OC.CS

| product | reaction energy (kJ/mol) |
|---|---|
| COS(=O)(O)(OC)SC | 206 |
| COS(=O)OC.CSO | 106 |
| COS(=O)(S)(OC)OC | 278 |

---

From C/C(Cl)=C1\CNCCOC1C

| product | reaction energy (kJ/mol) |
|---|---|
| C/C=C(/CNCC=O)C(C)Cl | 13 |
| C/C(Cl)=C1\C[NH2+]C[CH-]OC1C | 288 |
| CCNC/C(C(C)=O)=C(\C)Cl | -17 |
| C=NCCOC(C)/C=C(/C)Cl | 60 |
| C=NC/C(=C(\C)Cl)C(C)OC | 69 |
| C=COCCNC/C=C(\C)Cl | 85 |

---

From C/N=C1\CCC1OC

| product | reaction energy (kJ/mol) |
|---|---|
| C/N=C1/C=CC1.CO | 88 |
| C/N=C\[C@@H]1C[C@H]1OC | 30 |
| COC1CC[C]N1C | 44 |
| CNC1=C(OC)CC1 | 22 |

---

From O=C(CO)[C@@]12CC[C@@H]1C[C@@H]2Br

| product | reaction energy (kJ/mol) |
|---|---|
| OC/C(O)=C1/CC=CCC1Br | -67 |
| O[C@@]1([C@@]23CC[C@@H]2C[C@@H]3Br)CO1 | 78 |
| Br[C@H]1C[C@H]2CC[C@H]21.O=C=CO | 193 |
| C=O.O=C[C@@]12CC[C@@H]1C[C@@H]2Br | 111 |

---

From CC(=O)NS(C)(=O)=O.[CH2-][S+](C)C

| product | reaction energy (kJ/mol) |
|---|---|
| C[S+](C)CC(C)([O-])NS(C)(=O)=O | -63 |

---

From C[C@@](S)(Cl)[C@](C)(F)SN

| product | reaction energy (kJ/mol) |
|---|---|
| CC(=S)C(C)(F)SN.Cl | 42 |